Calculated reactions (gas phase, electronic energies; closed-shell steps only; from a machine-learned potential, ±2 kJ/mol)

product, barrier (kJ/mol)

From OCCCOCCl
C=CCOCCl.O	294  (loss of water)
C=O.OCCCCl	321  (loss of formaldehyde)
CCCO.O=CCl	359
C=O.CCOCCl	396  (loss of formaldehyde)
C=CO.C=O.CCl	422